Calculated relative energies of isomers, kcal/mol (gas phase, no zero-point energy; best shapes found)

C=C(CO)C(=O)C#CN < C=C1COC1=C=C(N)O < N=C=C=C1OCC1CO < NC1=C=C2OCC2CO1 < N=C=C=C=C(CO)CO < NC#CC1=C(CO)CO1 < NC=C=C1OCC12CO2
0.0, 12.3 ± 0.6, 17.3 ± 0.6, 18.8 ± 0.6, 20.3 ± 0.7, 25.5 ± 0.6, 32.8 ± 0.6

C/C=C(\CC)C(=O)CC < C/C=C(/CC)C(=O)CC < CCOC1=CC(C)CC1 < CC=C=C(CC)OCC
0.0, 3.2 ± 0.4, 5.6 ± 0.4, 35.1 ± 0.4

C=C(C)COCOC=O < C=C(C)[C@@H]1OCO[C@H]1O < C[C@@H]1C[C@@H]1OCOC=O < C=C(CC=O)COCO
0.0, 1.3 ± 0.4, 7.7 ± 0.4, 8.6 ± 0.4

C=NN(C#N)C(C)OC < COC(C)/C=N/N=C=N < COC(C)C/N=N\C#N
0.0, 5.1 ± 0.6, 11.9 ± 0.6

CC1OC=CO1 < C1=COCCO1 < C[C@@H]1O[C@@H]1C=O < CC1O[C]CO1
0.0, 2.9 ± 0.2, 7.7 ± 0.3, 35.4 ± 0.3

O=C1CC=NNC1 < CC(=O)CC=[N+]=[N-] < CC(=O)/C=C/N=N < CC(=O)CC1N=N1 < C=C/N=N\C(C)=O < C[C@@]12C[C@@H]1N=NO2
0.0, 14.1 ± 0.5, 16.5 ± 0.5, 20.9 ± 0.5, 23.7 ± 0.5, 36.6 ± 0.5